Calculated reaction energies (electronic energies, gas phase; relative to separate molecules; products apart, ions in contact; closed-shell steps only)

C=CO[C@H](C)[C@H](C)[SiH2]Cl
  C=CC(C)[SiH2]Cl.CC=O   energy change 8.5 ± 0.6 kcal/mol  (loss of acetaldehyde)
  C/C=C(/C)[SiH2]Cl.CC=O   energy change 6.4 ± 0.6 kcal/mol  (loss of acetaldehyde)
  C=C.CC(=O)C(C)[SiH2]Cl   energy change 4.2 ± 0.6 kcal/mol  (loss of ethylene)
CS/C=C\F.ON1CCC1=S
  CS[C@H]1[C@@H](F)C(=S)CCN1O   energy change -34.1 ± 0.8 kcal/mol
  CSC(CF)ON1CCC1=S   energy change -20.0 ± 0.8 kcal/mol  (addition)
  CSCC(F)ON1CCC1=S   energy change -26.7 ± 0.8 kcal/mol  (addition)
  CS[C@H]1S/C(=N\O)CC[C@H]1F   energy change -50.8 ± 0.8 kcal/mol
C=C(C)c1cnon1.N#C[C@H]1N[C@H]1S
  C[C@@H](CN1[C@@H](S)[C@H]1C#N)c1cnon1   energy change -17.7 ± 1.0 kcal/mol  (addition)
CN(Cc1ccccc1)[N+](=O)[O-]
  C=NCc1ccccc1.O=NO   energy change 6.2 ± 0.8 kcal/mol
  C/N=C\c1ccccc1.O=NO   energy change 4.5 ± 0.8 kcal/mol
  C/N=[N+](\[O-])OCc1ccccc1   energy change 12.8 ± 0.8 kcal/mol  ([1,3] shift of a group)
  CO/[N+]([O-])=N/Cc1ccccc1   energy change 13.8 ± 0.8 kcal/mol  ([1,3] shift of a group)
CC(=O)C(=O)S.CC(Cl)OC=N
  C[C@](O)(C[C@H](Cl)OC=N)C(O)=S   energy change -11.3 ± 0.8 kcal/mol
C[C@H]1C[C@@H]2CCO[C@H]1N2
  CC1=CNC(CCO)C1   energy change 6.0 ± 0.6 kcal/mol
  C[C@@H]1[CH-][NH2+][C@@H](CC=O)C1   energy change 59.9 ± 0.6 kcal/mol
  C[C@H]1[CH-][C@@H]2CCO[C@H]1[NH2+]2   energy change 68.5 ± 0.6 kcal/mol  (hydrogen shift)
  C=C[C@H]1C[C@H](C)[C@@H](O)N1   energy change 5.2 ± 0.6 kcal/mol
  CCCC1CCOC=N1   energy change -1.5 ± 0.6 kcal/mol
  CC(C)C1N=CCCO1   energy change 3.3 ± 0.6 kcal/mol
CC(C)=C(C)/C(Cl)=C(/N)O
  C/C(=C(\Cl)C(N)=O)C(C)C   energy change -17.7 ± 0.7 kcal/mol  ([1,5] hydrogen shift)
  C=C(C)C(C)=C=C(N)O.Cl   energy change 34.4 ± 0.7 kcal/mol  (loss of hydrogen chloride)
  CC(C)=C(C)C(Cl)=C=N.O   energy change 31.2 ± 0.7 kcal/mol  (loss of water)
CC1(C=S)CN1.FC(F)N1CO1
  C[C@]1([C@H](S)OCN=C(F)F)CN1   energy change -60.6 ± 0.8 kcal/mol
C[Si](C)(C)C[S-]
  C[Si](C)(C)[CH-]S   energy change 28.8 ± 0.4 kcal/mol  ([1,2] hydrogen shift)
  CC[Si](C)(C)[S-]   energy change -30.6 ± 0.4 kcal/mol
  C.[CH2-][Si]1(C)CS1   energy change 32.8 ± 0.5 kcal/mol  (loss of methane)
CC1=CC(C)ON=C1
  CC1=CNOC(C)=C1   energy change 7.6 ± 0.6 kcal/mol  ([1,5] hydrogen shift)
  C=C/C=C(/C)CN=O   energy change 26.8 ± 0.6 kcal/mol
  CC1=CNO[C@H]2C[C@@H]12   energy change 22.8 ± 0.6 kcal/mol
  CC1=CC(C)ON[C]1   energy change 34.3 ± 0.6 kcal/mol  ([1,2] hydrogen shift)
C#CC[S-]
  [C-]1=CSC1   energy change 30.3 ± 0.3 kcal/mol  (ring closure (ring of 4))
  [C-]#CCS   energy change 25.5 ± 0.3 kcal/mol  ([1,4] hydrogen shift)
  [CH-]=C=CS   energy change 22.7 ± 0.3 kcal/mol  ([1,2] hydrogen shift)
  [S-]C1=CC1   energy change 4.4 ± 0.3 kcal/mol
N=C1OC1(F)N=S
  FC#[N+][S-].N=C=O   energy change -9.7 ± 2.1 kcal/mol  (retro-[2+1] cycloaddition)
  O=C(F)N=S.[C-]#[NH+]   energy change -10.8 ± 2.1 kcal/mol  (retro-[2+1] cycloaddition)
  N=c1oc(F)ns1   energy change -62.5 ± 2.1 kcal/mol  ([1,3] shift of a group)
  O=c1[nH]snc1F   energy change -67.4 ± 2.1 kcal/mol  ([3,3] sigmatropic shift)